Computed reactions, easiest found (gas phase, no zero-point energy; reactants and products apart; closed-shell steps only; machine-learned potential)

reaction, barrier, reaction energy (kcal/mol)
CBC.COC(=O)/C=C/[SiH3]>>COC(=O)CC([SiH3])B(C)C  3.6 ± 0.7  -38.2 ± 0.7
CBC.COC(=O)/C=C/[SiH3]>>CBOC(C)(/C=C/[SiH3])OC  22.4 ± 0.7  -24.7 ± 0.7
CBC.COC(=O)/C=C/[SiH3]>>CBCC([SiH3])CC(=O)OC  75.9 ± 0.7  -19.3 ± 0.7
BCOCC(C)(Cl)OC>>BCOCC(=C)OC.Cl  35.9 ± 0.6  20.2 ± 0.6
BCOCC(C)(Cl)OC>>C=[O+][BH2-]CC(C)(Cl)OC  61.7 ± 0.7  -7.6 ± 0.6
BCOCC(C)(Cl)OC>>BCOCC(C)=O.CCl  72.3 ± 0.6  5.1 ± 0.6
CCC(C)(O)C(=O)C=N>>CC[C@@]1(C)O[C@]1(O)C=N  56.0 ± 0.6  16.6 ± 0.6
CCC(C)(O)C(=O)C=N>>CC[C@@]1(C)O[C@@H](N)C1=O  64.3 ± 0.6  5.3 ± 0.6
CCC(C)(O)C(=O)C=N>>C=C(O)CC.NC=C=O  67.6 ± 0.6  35.1 ± 0.6
CCC(C)(O)C(=O)C=N>>C/C=C(/C)O.N=CC=O  67.7 ± 0.6  26.2 ± 0.6
CCC(C)(O)C(=O)C=N>>C=N.CCC(C)=O.[C-]#[O+]  68.3 ± 0.7  18.2 ± 0.6
CCC(C)(O)C(=O)C=N>>C=C(CC)C(=O)C=N.O  71.3 ± 0.6  16.0 ± 0.6
CCC(C)(O)C(=O)C=N>>C/C=C(\C)C(=O)C=N.O  74.7 ± 0.6  12.4 ± 0.6
CCC(C)(O)C(=O)C=N>>C.CCC(=O)C(=O)C=N  96.6 ± 0.7  13.6 ± 0.6
CCC(C)(O)C(=O)C=N>>CC.CC(=O)C(=O)C=N  97.0 ± 0.6  16.1 ± 0.6
COC(C)(C)/C=C/F>>C=O.CC(C)=CCF  48.4 ± 0.6  10.4 ± 0.6
COC(C)(C)/C=C/F>>COC(F)C=C(C)C  64.3 ± 0.6  -8.7 ± 0.6
COC(C)(C)/C=C/F>>C#CC(C)(C)OC.F  75.8 ± 0.6  24.6 ± 0.6
COC(C)(C)/C=C/F>>C/C(F)=C\C(C)(C)O  104.0 ± 0.6  -15.6 ± 0.6
CC#CC(O)(Br)N(C)C>>CC#CC(=O)Br.CNC  39.3 ± 0.6  13.9 ± 0.6
CC#CC(O)(Br)N(C)C>>CC(O)=C=C(Br)N(C)C  68.0 ± 0.6  3.5 ± 0.6
C=NC(N)(CC)OCO>>C=NC(=O)CC.C=O.N  28.1 ± 0.6  21.3 ± 0.6
C=NC(N)(CC)OCO>>CC/C(N)=N\C.O=CO  39.7 ± 0.6  -12.2 ± 0.6
C=NC(N)(CC)OCO>>C=NC(=N)CC.OCO  45.7 ± 0.6  14.6 ± 0.6
C=NC(N)(CC)OCO>>C=O.CC/C(N)=N\CO  45.8 ± 0.6  11.8 ± 0.6
C=NC(N)(CC)OCO>>CC/C(N)=N\COCO  48.8 ± 0.7  -6.0 ± 0.6
C=NC(N)(CC)OCO>>C=NC(N)(O)CC.C=O  50.7 ± 0.6  15.2 ± 0.6
C=NC(N)(CC)OCO>>C=N.CCC(=N)OCO  52.2 ± 0.6  13.8 ± 0.6
C=CC(=O)OC.C=CC=C>>COC(=O)C1CC=CCC1  17.7 ± 0.4  -43.4 ± 0.4
C=CC(=O)OC.C=CC=C>>C=CC1CC=C(OC)OC1  36.3 ± 0.4  -6.3 ± 0.4
C=CC(=O)OC.C=CC=C>>C=CC1(OC)CC=CCO1  41.9 ± 0.4  -0.7 ± 0.4
C=CC(=O)OC.C=CC=C>>C=C=CCC(C)C(=O)OC  43.0 ± 0.4  -11.7 ± 0.4
CC(=S)OCS.CC(Cl)=C=CCl>>C=C(OCS)S/C(CCl)=C(/C)Cl  32.1 ± 0.8  -20.0 ± 0.8
CC(=S)OCS.CC(Cl)=C=CCl>>C=C(OCS)SC(C)(Cl)/C=C\Cl  33.2 ± 0.8  -14.0 ± 0.8
O[C@@H]1C[C@@H]2CC1=C(S)N2>>O[C@@H]1C[C@@H]2C[C@H]1C(=S)N2  10.7 ± 0.6  -63.0 ± 0.7
O[C@@H]1C[C@@H]2CC1=C(S)N2>>O=CCC1CC=C(S)N1  33.8 ± 0.6  -40.9 ± 0.6
COC1(O)CCN(C)C1>>CN1CCC(=O)C1.CO  43.8 ± 0.7  9.3 ± 0.6
COC1(O)CCN(C)C1>>COC1=CN(C)CC1.O  65.8 ± 0.6  16.6 ± 0.6
COC1(O)CCN(C)C1>>CCN(C)CC(=O)OC  73.7 ± 0.7  -8.1 ± 0.6
COC1(O)CCN(C)C1>>CN1CC=C(O)C1.CO  73.9 ± 0.6  23.0 ± 0.6
COC1(O)CCN(C)C1>>CO[C@@H]1CN(C)C[C@@H]1O  94.9 ± 0.6  7.9 ± 0.6
CCC(N)(Cl)C(C)=O>>CCC(=N)C(C)=O.Cl  25.0 ± 0.6  14.8 ± 0.6
CCC(N)(Cl)C(C)=O>>C/C=C(\N)C(C)=O.Cl  29.9 ± 0.6  12.3 ± 0.6
CCC(N)(Cl)C(C)=O>>C/C(O)=C(\N)Cl.C=C  66.1 ± 0.6  37.1 ± 0.6
CCC(N)(Cl)C(C)=O>>C/C=C(/N)C(C)=O.Cl  81.3 ± 0.6  18.2 ± 0.6
C=CC(=O)OC.NN>>COC(=O)CCNN  39.9 ± 0.6  -21.0 ± 0.6
C=CC(=O)OC.NN>>COC(=O)C(C)NN  47.5 ± 0.6  -22.1 ± 0.6